Calculated reaction energies (gas phase, no zero-point energy; products apart; closed-shell steps only; machine-learned potential)

CP(C)/C=C(/C1CC1)C(F)(F)F

| product | reaction energy (kcal/mol) |
|---|---|
| C=CC/C(=C/P(C)C)C(F)(F)F | -5.3 ± 0.8 |
| C/C=C/C(=C/P(C)C)C(F)(F)F | -9.6 ± 0.8 |

---

C/C(=C\C=O)OC(S)C=O

| product | reaction energy (kcal/mol) |
|---|---|
| C=C1O[C@H](S)[C@@H](O)[C@H]1C=O | -8.1 ± 0.7 |
| C/C(O)=C\C=O.O=CC=S | 11.2 ± 0.7 |
| CC(=O)CC=O.O=C=CS | 6.1 ± 0.7 |
| C[C@]1(C=C=O)OC[C@H](S)O1 | -5.2 ± 0.7 |

---

C=CCC=C=C=CC

| product | reaction energy (kcal/mol) |
|---|---|
| C[C@H]1C#C[C@H]2C[C@H]2C1 | 16.5 ± 0.4 |
| C=C/C=C/C#CCC | -15.1 ± 0.3 |
| C=CC1C=C1/C=C/C | 4.9 ± 0.3 |